Computed reactions, easiest found (gas phase, no zero-point energy; products apart; closed-shell steps only; machine-learned potential, ±3 kJ/mol)

C[C@@H](ON)[C@H](C)[SiH3]

| product | barrier (kJ/mol) | reaction energy (kJ/mol) |
|---|---|---|
| C[C@H]1ON[SiH2][C@H]1C.[H][H] | 217 | 19 |
| C/C=C(/C)[SiH3].NO | 268 | 69 |
| C=CC(C)[SiH3].NO | 282 | 78 |

CCP(C)C(C)CNC

| product | barrier (kJ/mol) | reaction energy (kJ/mol) |
|---|---|---|
| C.C/C=P\C(C)CNC | 422 | 104 |
| C=NC.CCP(C)CC | 429 | 75 |

CCNOC([SiH3])(CC)OC

| product | barrier (kJ/mol) | reaction energy (kJ/mol) |
|---|---|---|
| CCC(=O)OC.CCN[SiH3] | 163 | -252 |
| CC=N.CCC(O)([SiH3])OC | 267 | -81 |
| CCC(=[SiH2])OC.CCNO | 288 | 157 |
| CCNOC(=[SiH2])CC.CO | 291 | 156 |
| CCC([SiH3])(OC)OCNC | 366 | -93 |